Reactions found by calculation (gas phase, no zero-point energy; reactants and products apart; closed-shell steps only; machine-learned potential, ±0.8 kcal/mol)

C1SCN1C[OH:3].CO/[CH:1]=[C:2](/C)S>>CO[C@@H:1]([C@@H:2](C)S)[O:3]CN1CSC1
broken O3–H4; formed C1–O3, C2–H4
barrier 45.8 kcal/mol   ΔE = -16.3 kcal/mol

C1SCN1C[OH:3].CO/[CH:1]=[C:2](/C)S>>CO[CH2:1][C:2](C)(S)[O:3]CN1CSC1
broken O3–H4; formed C1–H4, C2–O3
barrier 52.3 kcal/mol   ΔE = -12.7 kcal/mol

* * *

CO[C@]1(F)O[CH2:3][C@@H:2]1[BH2:1]>>COC1(F)O[CH2:3][BH:1][CH2:2]1
broken B1–H4, C2–C3; formed B1–C3, C2–H4
barrier 36.2 kcal/mol   ΔE = -27.2 kcal/mol

B[C@H:1]1CO[C@:2]1(OC)[F:3]>>B[C:1]1=[C:2](OC)OC1.[FH:3]
broken C1–H4, C2–F3; formed F3–H4
barrier 39.7 kcal/mol   ΔE = 9.8 kcal/mol

B[C@H:1]1[CH2:2][O:3][C@@:4]1(F)OC>>B[CH:1]=[CH2:2].CO[C:4](F)=[O:3]
broken C1–C4, C2–O3
barrier 40.3 kcal/mol   ΔE = -9.0 kcal/mol

CO[C@@]1(F)[C@@H:2]([BH2:1])[CH2:3][O:4]1>>COC(F)([CH:2]=[CH2:3])[O:4][BH2:1]
broken B1–C2, C3–O4; formed B1–O4
barrier 44.9 kcal/mol   ΔE = -36.3 kcal/mol

* * *

NC/C([S:1][N:2]=C=[O:3])=[C:4](\N)C=S>>NCC(=[S:1])[C:4](N)(C=S)[O:3]C#[N:2]
broken S1–N2; formed O3–C4
barrier 32.2 kcal/mol   ΔE = 28.9 kcal/mol

O=C=NS/C(=C(\C=S)[NH2:3])[CH2:2][NH2:1]>>O=C=NSC(C(C=S)=[NH:3])=[CH2:2].[NH3:1]
broken N1–C2, N3–H4; formed N1–H4
barrier 34.8 kcal/mol   ΔE = 20.6 kcal/mol

NC/C(=C(\N)[CH:3]=S)[S:1][N:2]=C=O>>NCC(C(N)=[C:3]=S)=[S:1].O=C=[NH:2]
broken S1–N2, C3–H4; formed N2–H4
barrier 56.7 kcal/mol   ΔE = 13.0 kcal/mol

* * *

BC[Si](N)(Br)/[C:1](=C/[OH:2])CCC>>BC[Si@@](N)(Br)[C@@H:1](C=[O:2])CCC
broken O2–H3; formed C1–H3
barrier 64.0 kcal/mol   ΔE = -5.2 kcal/mol

BC[Si](N)(Br)/C(=C/[OH:1])[CH2:2][CH2:3]C>>BC[Si](N)(Br)C(C=[O:1])=[CH2:2].C[CH3:3]
broken O1–H4, C2–C3; formed C3–H4
barrier 66.5 kcal/mol   ΔE = 15.7 kcal/mol

BC[Si](N)(Br)/C(=[CH:1]/O)[CH2:2][CH2:3][CH3:4]>>BC[Si](N)(Br)C([CH2:1]O)=[CH2:2].[CH2:3]=[CH2:4]
broken C2–C3, C4–H5; formed C1–H5
barrier 66.6 kcal/mol   ΔE = 33.4 kcal/mol

B[CH2:1][Si:2](Br)(/C(=C/O)CCC)[NH2:3]>>B[CH3:1].CCC/C(=C\O)[Si:2](Br)=[NH:3]
broken C1–Si2, N3–H4; formed C1–H4
barrier 85.5 kcal/mol   ΔE = 55.5 kcal/mol

BC[Si](N)(Br)/[C:1](CC[CH3:3])=[CH:2]/O>>BC[Si@@](N)(Br)[C@H:1]1CC[CH2:3][C@H:2]1O
broken C3–H4; formed C1–H4, C2–C3
barrier 99.1 kcal/mol   ΔE = -9.2 kcal/mol

* * *

C=C1C[CH:1]=N[CH2:2]1.FC1(S)O[C:4]1=[O:3]>>C=C1C[C@H:1]([C@:4]2([OH:3])O[C@@]2(F)S)N=[CH:2]1
broken C2–H5; formed C1–C4, H5–O3
barrier 38.6 kcal/mol   ΔE = -25.1 kcal/mol

C=C1C[CH:1]=N[CH2:2]1.FC1(S)O[C:4]1=[O:3]>>C=C1C[C@H:1]([C@@:4]2([OH:3])O[C@@]2(F)S)N=[CH:2]1
broken C2–H5; formed C1–C4, H5–O3
barrier 40.8 kcal/mol   ΔE = -25.9 kcal/mol

* * *

C1[P:2]2[CH2:1]C[CH:4]([O:3]1)[NH:5]2>>C(/[P:2]=[CH:1]\C[CH:4]=[NH:5])[OH:3]
broken C1–H6, P2–N5, O3–C4; formed O3–H6
barrier 62.5 kcal/mol   ΔE = 35.2 kcal/mol

C1C2OC[P:2]([CH2:1]1)[NH:3]2>>C1C([NH2:3])OC[P:2]=[CH:1]1
broken C1–H4, P2–N3; formed N3–H4
barrier 68.0 kcal/mol   ΔE = 21.4 kcal/mol

C1O[CH:2]2[CH2:1]CP1[NH:3]2>>C1O[CH:2]=[CH:1]CP1[NH2:3]
broken C1–H4, C2–N3; formed N3–H4
barrier 71.2 kcal/mol   ΔE = 9.3 kcal/mol

C1P2C[O:2][CH:3](N2)[CH2:1]1>>C1P2C[O:2][CH:1]1[CH2:3]N2
broken C1–H4, O2–C3; formed C1–O2, C3–H4
barrier 86.8 kcal/mol   ΔE = 5.1 kcal/mol

C1O[CH:2]2[CH2:1]CP1[NH:3]2>>C1O[CH:2]=[N:3]P1C[CH3:1]
broken C1–C2, N3–H4; formed C1–H4
barrier 90.2 kcal/mol   ΔE = 4.4 kcal/mol

C1C2OC[P:2]([CH2:1]1)[NH:3]2>>C(C1OC[P:2]=[N:3]1)[CH3:1]
broken C1–P2, N3–H4; formed C1–H4
barrier 90.7 kcal/mol   ΔE = 17.3 kcal/mol